Computed reactions, easiest found (electronic energies, gas phase; reactants and products apart; closed-shell steps only)

reaction, barrier, reaction energy (kcal/mol)
OCC1=C(S)CCCS1>>C=C1SCCCC1=S.O,33.4 ± 0.6,10.9 ± 0.6
OCC1=C(S)CCCS1>>C=C.C=C(S)C(=S)CO,56.5 ± 0.6,42.5 ± 0.7
OCC1=C(S)CCCS1>>OCC1=C(CCCS)S1,79.6 ± 0.7,47.1 ± 0.6
OCC1=C(S)CCCS1>>C=CSC(CO)C(=C)S,90.8 ± 0.6,24.9 ± 0.6
C#CC1CC1=C.S=CN1OP1>>C=C1CC1/C=C/P1ON=CS1,9.4 ± 0.8,-85.6 ± 0.8
CS[C@]1(O)C[C@](C)(N=N)N1>>CC1(N=N)CC(=O)N1.CS,33.7 ± 0.7,-2.0 ± 0.7
CS[C@]1(O)C[C@](C)(N=N)N1>>CSC(=O)CC(C)(N)N=N,36.8 ± 0.7,-22.5 ± 0.7
CS[C@]1(O)C[C@](C)(N=N)N1>>CSC1=NC(C)(N=N)C1.O,56.5 ± 0.7,10.9 ± 0.7
CS[C@]1(O)C[C@](C)(N=N)N1>>CC1(N=N)C=C(O)N1.CS,57.2 ± 0.7,29.9 ± 0.7
CS[C@]1(O)C[C@](C)(N=N)N1>>CSC1=CC(C)(N=N)N1.O,65.8 ± 0.7,23.9 ± 0.7
C=C(N=C=C=C[SiH3])SNCC>>CC(=S)N=C=C=C[SiH3].CC=N,36.1 ± 0.8,2.9 ± 0.8
C=C(N=C=C=C[SiH3])SNCC>>CC[N-]/[S+]=C(\C)N=C=C=C[SiH3],45.7 ± 0.8,16.9 ± 0.8
C=C(N=C=C=C[SiH3])SNCC>>CCNSC1=NC#CC([SiH3])C1,49.3 ± 0.8,19.1 ± 0.8
C=C(N=C=C=C[SiH3])SNCC>>CCNSC1=NC=C=C[SiH2]C1,62.5 ± 0.8,-31.2 ± 0.8
C/N=C(/N)N(O)PN>>CN/C(N)=N\O.N=P,39.9 ± 0.6,34.2 ± 0.6
C/N=C(/N)N(O)PN>>CNC(=N)N(O)PN,44.8 ± 0.6,-3.3 ± 0.6
C/C=C(\CC)O[SiH3]>>CCC(=O)C(C)[SiH3],38.3 ± 0.5,9.2 ± 0.5
C/C=C(\CC)O[SiH3]>>CC#CCC.O[SiH3],79.7 ± 0.5,26.4 ± 0.5
C/C=C(\CC)O[SiH3]>>C/C=C\CC.O=[SiH2],82.0 ± 0.5,30.8 ± 0.5
C[C@H]1C[C@@](C)(O)C=C1N>>C=C1C=C(N)C(C)C1.O,55.9 ± 0.6,11.5 ± 0.6
C[C@H]1C[C@@](C)(O)C=C1N>>C[C@H]1C[C@]2(C)C[C@@]1(N)O2,62.6 ± 0.7,12.4 ± 0.6
C[C@H]1C[C@@](C)(O)C=C1N>>C=C(N)C(C)CC(C)=O,64.7 ± 0.6,4.9 ± 0.6
C[C@H]1C[C@@](C)(O)C=C1N>>C[C@H]1C[C@@](C)(O)CC1=N,73.0 ± 0.6,-1.0 ± 0.6
C[C@H]1C[C@@](C)(O)C=C1N>>C.CC1=C(N)C=C(O)C1,74.7 ± 0.6,18.3 ± 0.6
C[C@H]1C[C@@](C)(O)C=C1N>>CC(=O)/C=C(/N)C(C)C,85.8 ± 0.6,0.5 ± 0.6
CC1(N)CN1S.O/C(=C/F)N1NO1>>C[C@]1(N)CN1S[C@@H](F)/C(O)=N/NO,9.3 ± 2.2,-75.5 ± 0.9